[R]C=C=O with hydrazine (addition): computed barriers for 6 substituents R (gas phase, electronic energies; relative to separate molecules; lowest routes found; ±2 kJ/mol)

R = carboxymethyl: NN.O=C=CCC(=O)O → NNC(=O)CCC(=O)O

| R | barrier (kJ/mol) | reaction energy (kJ/mol) |
|---|---|---|
| vinyl | 143 | -169 |
| methyl | 144 | -186 |
| hydroxymethyl | 148 | -187 |
| carboxymethyl | 157 | -189 |
| tert-butyl | 161 | -184 |
| trimethylsilyl | 161 | -154 |